Easiest reactions found, calculated (electronic energies, gas phase; products apart; closed-shell steps only)

# NPC(=S)C(F)NC(=O)S

| product | barrier (kJ/mol) | reaction energy (kJ/mol) | kind |
|---|---|---|---|
| NPC(=S)C(N)F.O=C=S | 168 ± 3 | 3 ± 3 |  |
| NP/C(S)=C(\F)NC(=O)S | 178 ± 3 | 24 ± 3 |  |
| NP[C@@]1(S)OC(S)=N[C@@H]1F | 193 ± 3 | 41 ± 3 |  |
| NPC(=S)C(F)/N=C(/O)S | 203 ± 3 | 61 ± 3 | [1,3] hydrogen shift |
| NPC(=S)C(F)N=C=O.S | 218 ± 3 | 84 ± 3 | loss of hydrogen sulfide |
| NP1S[C@@]12O[C@H](S)N[C@H]2F | 254 ± 3 | -4 ± 3 |  |
| [NH2+]=P1=C([S-])[C@@H](F)N[C@H](S)O1 | 269 ± 3 | -5 ± 3 |  |

# CC(N)(C#N)CCCO

| product | barrier (kJ/mol) | reaction energy (kJ/mol) | kind |
|---|---|---|---|
| C=CCC(C)(N)C#N.O | 303 ± 3 | 46 ± 3 | loss of water |
| C=C(C#N)CCCO.N | 318 ± 3 | 68 ± 3 | loss of ammonia |
| C=O.CCC(C)(N)C#N | 399 ± 3 | 76 ± 3 | loss of formaldehyde |
| CC(=N)C#N.CCCO | 446 ± 3 | 87 ± 3 |  |

# CC(CBr)C(=N)N

| product | barrier (kJ/mol) | reaction energy (kJ/mol) | kind |
|---|---|---|---|
| CC(C#N)CBr.N | 270 ± 2 | 43 ± 2 | loss of ammonia |
| CC(CBr)=C(N)N | 274 ± 2 | 28 ± 2 | [1,3] hydrogen shift |
| Br.C=C(C)C(=N)N | 321 ± 2 | 77 ± 2 | loss of hydrogen bromide |
| CCCBr.N=C=N | 410 ± 2 | 93 ± 2 |  |

# CC(N)(C#N)[N+](=O)[O-]

| product | barrier (kJ/mol) | reaction energy (kJ/mol) | kind |
|---|---|---|---|
| CC(=N)C#N.O=NO | 121 ± 2 | 45 ± 2 |  |
| C=C(N)C#N.O=NO | 158 ± 2 | 54 ± 2 |  |
| CC(N)(C#N)ON=O | 185 ± 2 | -6 ± 2 | [1,2] shift of a group |
| CC(N)=C=NON=O | 251 ± 2 | 233 ± 2 | [2,3] sigmatropic shift |

# C=C=CC1=C(C)OCCC1

| product | barrier (kJ/mol) | reaction energy (kJ/mol) | kind |
|---|---|---|---|
| C=C/C=C1/CCCOC1=C | 138 ± 2 | -27 ± 2 | [1,5] hydrogen shift |
| C=C1C=C2CCCOC2C1 | 333 ± 9 | -101 ± 2 |  |

# CC(N)(C#N)c1ccncc1

| product | barrier (kJ/mol) | reaction energy (kJ/mol) | kind |
|---|---|---|---|
| C[C@@]1(C#N)N[C@@]12C=CN=CC2 | 364 ± 3 | 168 ± 3 |  |

# O=CC1CNC(O)=C=N1

| product | barrier (kJ/mol) | reaction energy (kJ/mol) | kind |
|---|---|---|---|
| O=CC1CNC(=O)C=N1 | 45 ± 3 | -246 ± 3 | [1,3] hydrogen shift |
| C=CC=O.N#CC(=N)O | 75 ± 3 | -121 ± 3 | retro-[4+2] cycloaddition |
| NCC(C=O)N=C=C=O | 187 ± 3 | 11 ± 3 |  |
| O=CC1CN=C(O)C=N1 | 307 ± 3 | -204 ± 3 | [1,3] hydrogen shift |

# C/N=N\CS(C)=O

| product | barrier (kJ/mol) | reaction energy (kJ/mol) | kind |
|---|---|---|---|
| C=NNC.C=S=O | 172 ± 2 | 34 ± 2 |  |
| C/N=N\[CH-][S+](C)O | 174 ± 2 | 73 ± 2 | [1,3] hydrogen shift |
| CCS(C)=O.N#N | 190 ± 9 | -275 ± 2 | loss of nitrogen |
| C=S=O.[CH2-]/[NH+]=N\C | 211 ± 2 | 105 ± 2 |  |
| [CH2-][S+](O)C/N=N\C | 220 ± 2 | 124 ± 2 | [1,3] hydrogen shift |

# CS[C@@]1(C)COC[C@@H]1C

| product | barrier (kJ/mol) | reaction energy (kJ/mol) | kind |
|---|---|---|---|
| CC1=C(C)COC1.CS | 291 ± 3 | 79 ± 3 | loss of methanethiol |
| C=C(C)C(C)(CO)SC | 359 ± 3 | 39 ± 3 |  |
| C.CSC1=COCC1C | 372 ± 9 | 64 ± 3 | loss of methane |
| CSC(C)(C=O)C(C)C | 377 ± 9 | -14 ± 3 |  |

# C=C/N=C(/C)C(=C=O)CBC

| product | barrier (kJ/mol) | reaction energy (kJ/mol) | kind |
|---|---|---|---|
| CBCC1=C(C)N=CCC1=O | 36 ± 3 | -120 ± 3 | ring closure (ring of 6) |
| C=CNC(=C)C(=C=O)CBC | 260 ± 3 | 14 ± 3 | [1,3] hydrogen shift |

# N#CC(N)(COC(F)(F)F)c1ccccc1

| product | barrier (kJ/mol) | reaction energy (kJ/mol) | kind |
|---|---|---|---|
| N#CC([NH3+])([CH-]OC(F)(F)F)c1ccccc1 | 300 ± 5 | 297 ± 5 | [1,3] hydrogen shift |
| N#CC(=N)COC(F)(F)F.c1ccccc1 | 470 ± 5 | 102 ± 5 |  |

# CS(=O)(=O)C(N)(C#N)CO

| product | barrier (kJ/mol) | reaction energy (kJ/mol) | kind |
|---|---|---|---|
| CS1(=O)(O)OCC1(N)C#N | 217 ± 3 | 196 ± 3 |  |
| C=O.CS(=O)(O)=C(N)C#N | 228 ± 3 | 266 ± 3 | loss of formaldehyde |
| C=S(=O)(O)C(N)(C#N)CO | 271 ± 3 | 190 ± 3 | [1,3] hydrogen shift |
| CS(=O)(=O)C1(N)COC1=N | 352 ± 3 | 44 ± 3 |  |